Calculated reactions (gas phase, electronic energies; relative to separate molecules; from a machine-learned potential)

reactant: CC1=N[C:1](=[O:2])C1=S.[C-]#[N+]/C=C/[NH2:3]
product: [C-]#[N+]/C=C/[NH:3][C:1]1([OH:2])N=C(C)C1=S
bonds: broken N3–H4; formed C1–N3, O2–H4
barrier: 145 ± 4 kJ/mol


reactant: CC/C(=C(\N)C(Cl)=[O:2])[CH3:1]
product: CCC(/C(N)=C(/Cl)[OH:2])=[CH2:1]
bonds: broken C1–H3; formed O2–H3
barrier: 170 ± 3 kJ/mol

reactant: CC/C(=C(\N)[C:2](=O)[Cl:3])[CH3:1]
product: CCC(C(N)=[C:2]=O)=[CH2:1].[ClH:3]
bonds: broken C1–H4, C2–Cl3; formed Cl3–H4
barrier: 192 ± 3 kJ/mol

reactant: CC/C(C)=[C:1](\[NH2:2])[C:3](=O)[Cl:4]
product: CCC(C)=[C:1]=[NH:2].[ClH:4].[O+]#[C-:3]
bonds: broken C1–C3, N2–H5, C3–Cl4; formed Cl4–H5
barrier: 212 ± 3 kJ/mol

reactant: CC/[C:1](C)=C(\[NH2:2])[C:3](Cl)=[O:4]
product: CC[C@@:1]1(C)C(=[NH:2])[C@@:3]1(Cl)[OH:4]
bonds: broken N2–H5; formed C1–C3, O4–H5
barrier: 249 ± 3 kJ/mol

reactant: CC/[C:1](C)=C(/C(=O)Cl)[NH2:2]
product: CC[CH:1](C)C(C(=O)Cl)=[NH:2]
bonds: broken N2–H3; formed C1–H3
barrier: 298 ± 3 kJ/mol


reactant: O[C:1]1([Br:2])C(=C=S)[O:4][O:3]1
product: O[C:1](C(C#[S+])=[O:4])=[O:3].[Br-:2]
bonds: broken C1–Br2, O3–O4
barrier: 38 ± 9 kJ/mol

reactant: O[C:1]1([Br:2])C(=[C:5]=S)[O:4][O:3]1
product: O[C:1](C(=[O:4])[C:5](=S)[Br:2])=[O:3]
bonds: broken C1–Br2, O3–O4; formed Br2–C5
barrier: 45 ± 9 kJ/mol

reactant: S=C=C1OO[C:2]1([OH:1])[Br:3]
product: S=C=C1OO[C:2]1=[O:1].[BrH:3]
bonds: broken O1–H4, C2–Br3; formed Br3–H4
barrier: 77 ± 3 kJ/mol


reactant: BrCC1C[C:4]1=[S:3].C=[C:1]=C1CC1=[CH2:2]
product: C=[C:1]1C2=C(C2)[CH2:2][C@:4]2(C[C@H]2CBr)[S:3]1
bonds: formed C1–S3, C2–C4
barrier: 62 ± 4 kJ/mol

reactant: BrCC1C[C:4]1=[S:3].C=C1C[C:2]1=C=[CH2:1]
product: C=C1C[C@:2]1(C#[CH:1])[S:3][C@@H:4]1C[C@H]1CBr
bonds: broken C1–H5; formed C2–S3, H5–C4
barrier: 98 ± 4 kJ/mol

reactant: BrCC1C[C:4]1=[S:3].C=[C:1]=C1CC1=[CH2:2]
product: C=[C:1]1C2=C(C2)[CH2:2][S:3][C@@:4]12C[C@H]2CBr
bonds: formed C1–C4, C2–S3
barrier: 104 ± 4 kJ/mol

reactant: BrCC1C(=[S:3])[CH2:4]1.C=C1CC1=[C:2]=[CH2:1]
product: C=C1C/C1=[CH:2]\[CH2:1][S:3]C1=[CH:4]C1CBr
bonds: broken C4–H5; formed C1–S3, C2–H5
barrier: 162 ± 4 kJ/mol